Lowest calculated barriers found (electronic energies, gas phase; ±3 kJ/mol)

# CCC(=S)C(=O)/C=C(\C)CN

| product | barrier (kJ/mol) | reaction energy (kJ/mol) |
|---|---|---|
| CCC(=S)C(=O)[C@@H]1[C@@H](C)[C@H]1N | 217 | 17 |